Easiest reactions found, calculated (electronic energies, gas phase; products apart, ions in contact; closed-shell steps only)

From CCC(CC)=C(CC)CP

| product | barrier (kJ/mol) | reaction energy (kJ/mol) |
|---|---|---|
| CCC(CC)C1(CC)CP1 | 246 ± 3 | -4 ± 3 |
| C.C=C(CC)/C(=C\C)CP | 347 ± 9 | 83 ± 3 |

From C/N=C(\C)C#CNCN

| product | barrier (kJ/mol) | reaction energy (kJ/mol) |
|---|---|---|
| C/N=C(\C)C=C=N.C=N | 157 ± 3 | 30 ± 3 |
| CNC(C)=C=C=NCN | 179 ± 3 | -17 ± 3 |
| C=NC#C/C(C)=N/C.N | 199 ± 3 | 72 ± 3 |
| C/N=C(\C)C#CN.C=N | 240 ± 3 | 93 ± 3 |
| C/N=C(\C)C=C1NCN1 | 343 ± 3 | -64 ± 3 |

From C/N=N/C1C[O+]1[BH-]1CCPC1=O

| product | barrier (kJ/mol) | reaction energy (kJ/mol) |
|---|---|---|
| C/N=N/C(C)OB1CCPC1=O | 167 ± 4 | -247 ± 4 |
| C=C/N=N/C.O=C1PCCB1O | 189 ± 4 | -194 ± 4 |

From CSC1(O)C2=C(OP1C)S2

| product | barrier (kJ/mol) | reaction energy (kJ/mol) |
|---|---|---|
| CSP(C)/C(O)=C(/[S-])C#[O+] | 69 ± 3 | -217 ± 3 |
| CSC(=O)P(C)OC1=[C-][SH+]1 | 123 ± 3 | 28 ± 3 |
| CP1OC2=C(S2)C1=O.CS | 193 ± 3 | 39 ± 3 |

From O=C1CC2=C(CCC2)O1

| product | barrier (kJ/mol) | reaction energy (kJ/mol) |
|---|---|---|
| C=C1CCCC1=O.[C-]#[O+] | 201 ± 2 | 54 ± 2 |
| O=C/C=C1/CCCC1=O | 243 ± 2 | 50 ± 2 |
| O=C=CC1CCCC1=O | 245 ± 2 | 57 ± 2 |
| Oc1cc2c(o1)CCC2 | 324 ± 2 | 59 ± 2 |

From NCC1=C([O-])OC(=O)C1N

| product | barrier (kJ/mol) | reaction energy (kJ/mol) |
|---|---|---|
| N=C1C(=O)OC([O-])=C1CN.[H][H] | 291 ± 9 | 31 ± 3 |